Computed reactions, easiest found (gas phase, electronic energies; products apart; closed-shell steps only; ±0.02 eV)

CO/N=C1/CN=COC1
- CONC1=CN=COC1: Ea = 2.95 eV; ΔE = +0.43 eV  ([1,3] hydrogen shift)
- C=C=NOC.C=NC=O: Ea = 3.00 eV; ΔE = +2.02 eV  (retro-[4+2] cycloaddition)
- C=NC/C(C=O)=N/OC: Ea = 3.81 eV; ΔE = +0.61 eV
COC(=O)OCCl
- C=O.COC(=O)Cl: Ea = 2.47 eV; ΔE = +1.05 eV  (loss of formaldehyde)
- COCCl.O=C=O: Ea = 3.11 eV; ΔE = -0.20 eV  (loss of carbon dioxide)
- CO[C@@]1(O)O[C@H]1Cl: Ea = 3.69 eV; ΔE = +1.62 eV
- Cl.O=C1OCCO1: Ea = 3.80 eV; ΔE = +0.05 eV  (loss of hydrogen chloride)
- C.O=C=O.O=CCl: Ea = 3.95 eV; ΔE = -0.37 eV
- OC1(OCCl)CO1: Ea = 3.96 eV; ΔE = +1.58 eV
- CO[C]O.O=CCl: Ea = 4.32 eV; ΔE = +2.54 eV
- C=O.O[C]OCCl: Ea = 4.80 eV; ΔE = +3.16 eV  (loss of formaldehyde)